Calculated relative energies of isomers, kcal/mol (gas phase, no zero-point energy; best shapes found; machine-learned potential)

NCC(O)C(N)=O  0.0
N=C(O)C(O)CN  13.2 ± 0.5
N[C@@]1(O)NC[C@H]1O  29.8 ± 0.5

C[Si@@H](O)N/C=C1\C[C@@H]1O  0.0
C[SiH2]/[N+]([O-])=C/C(C)=C/O  51.7 ± 0.6
C[SiH2]/[N+]([O-])=C/[C@@H]1C[C@H]1O  69.1 ± 0.6
C[SiH2]N(O)/C=C1\CC1O  84.2 ± 0.6

CC(=O)C(C)(C)C  0.0
CC(C)(C)CC=O  6.5 ± 0.3
CC1(C)CC1CO  23.9 ± 0.3
CC(C)(C)C1CO1  27.4 ± 0.3

C=NCC(S)CCl  0.0
CNCC(=S)CCl  5.2 ± 0.5
CNC/C(S)=C\Cl  6.0 ± 0.5
CN1CC(CCl)S1  14.7 ± 0.5